Computed reactions, easiest found (gas phase, electronic energies; products apart; ±0.7 kcal/mol)

# CC(C)(Br)CCC#CC=O
* Br.CC(C)=CCC#CC=O, barrier 49.5 kcal/mol; reaction energy 22.8 kcal/mol  (loss of hydrogen bromide)
* Br.C=C(C)CCC#CC=O, barrier 50.6 kcal/mol; reaction energy 22.9 kcal/mol  (loss of hydrogen bromide)
* CC(C)(Br)CC=C=C=CO, barrier 61.9 kcal/mol; reaction energy 13.1 kcal/mol  ([1,5] hydrogen shift)
* C=CC#CC=O.CC(C)Br, barrier 101.6 kcal/mol; reaction energy 24.5 kcal/mol